Isomers, calculated energies in kcal/mol (electronic energies, gas phase; best shapes found; ±0.5 kcal/mol)

| isomer | energy |
|---|---|
| C=C/N=C\C=C/N | 0 |
| C/C=N\C#CCN | 21 |
| NC[C@]12C[C@@H]3[C@H]1N32 | 43 |
| C=CN1C=C1CN | 62 |